Lowest calculated barriers found (gas phase, no zero-point energy; reactants and products apart; closed-shell steps only)

reactant: CC1N=C(S)C(=O)CC1=S
product: CC1NC(=S)C(=O)CC1=S
barrier: 32.3 ± 0.7 kcal/mol
reaction energy: -3.0 ± 0.7 kcal/mol

reactant: CC1N=C(S)C(=O)CC1=S
product: C[C@@H]1C(=S)C[C@]2(O)C(=S)N12
barrier: 42.4 ± 0.7 kcal/mol
reaction energy: 29.3 ± 0.7 kcal/mol

reactant: CC1N=C(S)C(=O)CC1=S
product: C[C@@H]1N2C(=S)C(=O)C[C@@]12S
barrier: 53.2 ± 0.7 kcal/mol
reaction energy: 20.8 ± 0.7 kcal/mol

reactant: CC1N=C(S)C(=O)CC1=S
product: CC1=C(S)CC(=O)C(S)=N1
barrier: 58.7 ± 0.7 kcal/mol
reaction energy: -2.1 ± 0.7 kcal/mol

reactant: CC1N=C(S)C(=O)CC1=S
product: CC1=NC(S)=C(O)CC1=S
barrier: 70.1 ± 2.1 kcal/mol
reaction energy: 2.9 ± 0.7 kcal/mol

* * *

reactant: C=C(CO)C(=C)ON
product: NOC1=C(CO)CC1
barrier: 47.7 ± 0.6 kcal/mol
reaction energy: 5.9 ± 0.6 kcal/mol

reactant: C=C(CO)C(=C)ON
product: C=C1COC1(C)ON
barrier: 59.3 ± 0.6 kcal/mol
reaction energy: 5.5 ± 0.6 kcal/mol

reactant: C=C(CO)C(=C)ON
product: C=C=C(C)CO.N=O
barrier: 61.7 ± 0.6 kcal/mol
reaction energy: 39.5 ± 0.6 kcal/mol

* * *

reactant: C=C1O/C1=C\S.C=NC1C=C1
product: C=C1OC1(C=S)CNC1C=C1
barrier: 5.6 ± 0.8 kcal/mol
reaction energy: -30.4 ± 0.8 kcal/mol

reactant: C=C1O/C1=C\S.C=NC1C=C1
product: C=N[C@@H]1C[C@H]1[C@]1(C=S)OC1=C
barrier: 15.1 ± 0.9 kcal/mol
reaction energy: -61.9 ± 0.8 kcal/mol

reactant: C=C1O/C1=C\S.C=NC1C=C1
product: C=C1O[C@@H]1[C@@H](S)CN=C1C=C1
barrier: 41.2 ± 0.8 kcal/mol
reaction energy: -34.9 ± 0.8 kcal/mol

* * *

reactant: BCC(=C)N=C.FC1(S)CS1
product: BCC(=C)N=C.F.S=C1CS1
barrier: 18.2 ± 0.8 kcal/mol
reaction energy: 7.4 ± 0.8 kcal/mol

reactant: BCC(=C)N=C.FC1(S)CS1
product: C=NC(=C)CBCC(F)(S)S
barrier: 25.9 ± 0.8 kcal/mol
reaction energy: -36.9 ± 0.8 kcal/mol

reactant: BCC(=C)N=C.FC1(S)CS1
product: C=NC(=C)C[BH2-][S+]1CC1=S.F
barrier: 45.3 ± 0.8 kcal/mol
reaction energy: -5.4 ± 0.8 kcal/mol